Calculated reaction energies (electronic energies, gas phase; relative to separate molecules; products apart, ions in contact; closed-shell steps only; from a machine-learned potential, ±0.02 eV)

{
  "reactant": "CN=C1NON1.O=C=C1OCP1",
  "reactions_ev": [
    {
      "product": "CN(C1=[NH+]ON1)/C([O-])=C1/OCP1",
      "reaction_energy": -0.31,
      "type": "addition"
    }
  ]
}


{
  "reactant": "BrC1CCSN1",
  "reactions_ev": [
    {
      "product": "Br.C1=NSCC1",
      "reaction_energy": 0.42,
      "type": "loss of hydrogen bromide"
    },
    {
      "product": "BrC1CNSC1",
      "reaction_energy": 0.0
    },
    {
      "product": "Br.C1[C@H]2NS[C@@H]12",
      "reaction_energy": 2.32,
      "type": "loss of hydrogen bromide"
    },
    {
      "product": "C1=CN[SH+]C1.[Br-]",
      "reaction_energy": 1.37,
      "type": "loss of bromide"
    },
    {
      "product": "NC(Br)CC=S",
      "reaction_energy": 0.1
    }
  ]
}


{
  "reactant": "O=C(Cl)C1=CCO1",
  "reactions_ev": [
    {
      "product": "C=CC(=O)C(=O)Cl",
      "reaction_energy": -1.01,
      "type": "ring opening"
    },
    {
      "product": "O/C(Cl)=C1/C=CO1",
      "reaction_energy": 0.88,
      "type": "[1,5] hydrogen shift"
    }
  ]
}


{
  "reactant": "CC=C=C(F)/N=C\\P",
  "reactions_ev": [
    {
      "product": "C/C=C/C(F)=N\\C=P",
      "reaction_energy": -1.17,
      "type": "[1,5] hydrogen shift"
    },
    {
      "product": "CC#C/C(F)=N\\CP",
      "reaction_energy": -0.43,
      "type": "[1,5] hydrogen shift"
    },
    {
      "product": "C/C=C1\\PCN=C1F",
      "reaction_energy": -2.06
    },
    {
      "product": "CC=C=C=NC=P.F",
      "reaction_energy": 0.63,
      "type": "loss of hydrogen fluoride"
    }
  ]
}


{
  "reactant": "C1=COCNN1.CC1(O)OC1=O",
  "reactions_ev": [
    {
      "product": "C[C@]1(O)O[C@]1(O)[C@H]1C=NNCO1",
      "reaction_energy": -0.89,
      "type": "addition"
    },
    {
      "product": "C[C@]1(O)O[C@@]1(O)[C@@H]1C=NNCO1",
      "reaction_energy": -0.81,
      "type": "addition"
    },
    {
      "product": "C[C@]1(O)O[C@@]1(O)[C@H]1C=NNCO1",
      "reaction_energy": -0.85,
      "type": "addition"
    }
  ]
}


{
  "reactant": "C/C(=N/CO)C(=O)C(N)=O",
  "reactions_ev": [
    {
      "product": "CC1=NCOC1(O)C(N)=O",
      "reaction_energy": -0.63
    },
    {
      "product": "CC(/N=C/O)=C(/O)C(N)=O",
      "reaction_energy": -0.47,
      "type": "[1,5] hydrogen shift"
    }
  ]
}


{
  "reactant": "N=N/C=C1\\BCC1",
  "reactions_ev": [
    {
      "product": "BC1([CH-][N+]#N)CC1",
      "reaction_energy": 0.06
    },
    {
      "product": "B1NN=CC12CC2",
      "reaction_energy": -2.57
    }
  ]
}


{
  "reactant": "F[C@@]1(CBr)C[C@@H](Cl)C1",
  "reactions_ev": [
    {
      "product": "Cl.FC1(CBr)C=CC1",
      "reaction_energy": 1.07,
      "type": "loss of hydrogen chloride"
    },
    {
      "product": "ClC1C=C(CBr)C1.F",
      "reaction_energy": 0.82,
      "type": "loss of hydrogen fluoride"
    },
    {
      "product": "ClC1CC(=CBr)C1.F",
      "reaction_energy": 0.78,
      "type": "loss of hydrogen fluoride"
    },
    {
      "product": "CC(F)(/C=C/Cl)CBr",
      "reaction_energy": -0.01
    },
    {
      "product": "FC[C@]1(CBr)C[C@@H]1Cl",
      "reaction_energy": 0.45
    }
  ]
}